Lowest calculated barriers found (electronic energies, gas phase; products apart; ±0.8 kcal/mol)

Reactions of CC1=C(S)N/C(=C(/O)Cl)C1O
→ CC1=C(S)NC(=C=O)C1O.Cl: ΔE = +20.3 kcal/mol   activation energy 53.3 kcal/mol  (loss of hydrogen chloride)